Isomers by computed energy, kcal/mol (gas phase, electronic energies; best shapes found; ±0.5 kcal/mol)

| isomer | energy |
|---|---|
| CC[C@H]1C[C@@](C)(O)C=C1O | 0 |
| CCCCC(C)(O)C=C=O | 13 |
| CCCCC1(O)C/C1=C\O | 41 |
| CCCCC1(C)O/C1=C/O | 44 |
| CCCCC(C)(O)C#CO | 45 |

| isomer | energy |
|---|---|
| C=C/C=C(\C=C)OC | 0 |
| C=C/C=C(/C=C)OC | 2 |
| C=CC1CC=C1OC | 11 |
| COC1=C[C@H]2CC[C@@H]12 | 16 |

| isomer | energy |
|---|---|
| Cc1cocn1 | 0 |
| C=C1COC=N1 | 14 |
| [C-]#[N+]C(=C)CO | 37 |
| O=CN=C1CC1 | 41 |
| C=C1CN1C=O | 44 |

| isomer | energy |
|---|---|
| CC(C)(F)NCl | 0 |
| CC(C)(Cl)NF | 20 |
| CC(CCl)NF | 24 |

| isomer | energy |
|---|---|
| CC(=O)CC=N | 0 |
| C=CC(O)C=N | 15 |
| CC(O)C=C=N | 20 |
| C=CO/C=C\N | 24 |
| C[C@H]1O[C@H]1C=N | 25 |
| C[C@@H](O)[C@@H]1C=N1 | 37 |

| isomer | energy |
|---|---|
| C[C@]12N[C@H]1CC(=C=O)[C@@H](Cl)BO2 | 0 |
| C=C/[NH+]=C(\C)O[BH-]1C(=C=O)C1Cl | 18 |
| CC12NC1C[O+]2[BH-]1C(=C=O)C1Cl | 72 |

| isomer | energy |
|---|---|
| C=C/C(Cl)=C/C | 0 |
| C=C(Cl)/C=C\C | 4 |
| C=CC1(Cl)CC1 | 12 |
| C[C@H]1[C@@H]2C[C@]12Cl | 31 |
| CC(Cl)C1=CC1 | 35 |

| isomer | energy |
|---|---|
| C=NC1NCN(OC)CO1 | 0 |
| C=N/C=N\CN(CO)OC | 8 |
| C=N/C=N/CN(CO)OC | 8 |

| isomer | energy |
|---|---|
| CC[C@](C)(S)[Si@H](C)S | 0 |
| CC[C@H](C)[Si@@H](S)CS | 4 |
| CCC(C)(S)C[SiH2]S | 10 |
| CCC(C)([SiH2]C)SS | 21 |
| CCC(C)(S)[SiH2]CS | 30 |
| CCC(CS)[SiH2]CS | 32 |

| isomer | energy |
|---|---|
| C/C(=C\OC(O)=C=O)OC=S | 0 |
| CC(C=O)(OC#CO)OC=S | 17 |
| C/C(=C/OSC=O)OC#CO | 36 |